Isomers by computed energy, kcal/mol (gas phase, no zero-point energy; best shapes found; from a machine-learned potential)

| isomer | energy |
|---|---|
| C=CC(O)COC(=O)CC(C)=O | 0.0 |
| C=CC(CO)OC(=O)CC(C)=O | 2.2 ± 0.5 |
| CC(=O)CC(=O)OC/C=C/CO | 4.0 ± 0.5 |
| CC(=O)CC(=O)O[C@H]1CO[C@H]1C | 8.4 ± 0.5 |
| C=CC(CO)OC(=O)CC(=C)O | 11.7 ± 0.5 |

---

| isomer | energy |
|---|---|
| C=C/C(Cl)=N/NO | 0.0 |
| C=C=C(Cl)NNO | 27.2 ± 0.5 |
| C=C/C(Cl)=[NH+]\N[O-] | 33.4 ± 2.1 |

---

| isomer | energy |
|---|---|
| O=CC1CCC=C=C(Br)C1=O | 0.0 |
| O=C=C(Br)C#CCCCC=O | 12.3 ± 0.8 |
| O=C=C(Br)C1=C=CCCCO1 | 23.8 ± 0.8 |

---

| isomer | energy |
|---|---|
| CS/C=C\CC=O | 0.0 |
| C=C/C=C\S(C)=O | 23.3 ± 0.5 |
| C[S+]1[CH-]C=CCO1 | 42.1 ± 0.6 |

---

| isomer | energy |
|---|---|
| C=C/C=C/COC(=O)CC(C)=O | 0.0 |
| C=CC(C=C)OC(=O)CC(C)=O | 4.8 ± 0.5 |
| C=C[C@H]1O/C(=C\C(C)=O)O[C@H]1C | 8.1 ± 0.5 |
| C=CC(C=C)OC(=O)/C=C(\C)O | 9.9 ± 0.5 |
| C=CC(C=C)OC(=O)CC(=C)O | 13.8 ± 0.5 |

---

| isomer | energy |
|---|---|
| CC(C)(F)/N=C(\Br)NCCl | 0.0 |
| CC(C)(F)N/C(Br)=N/CCl | 0.6 ± 0.7 |
| CC(C)(F)N(CCl)C(=N)Br | 4.0 ± 0.7 |

---

| isomer | energy |
|---|---|
| O=NC1C=P1 | 0.0 |
| O=NP1C=C1 | 3.9 ± 2.0 |
| [O-][NH+]=P1=C=C1 | 26.5 ± 2.0 |

---

| isomer | energy |
|---|---|
| C=C(C#N)C1CCC(=O)O1 | 0.0 |
| C=C(C#N)/C=C/CC(=O)O | 4.8 ± 0.7 |
| N#CC1=C[C@H]2C[C@@]2(O)OC1 | 33.1 ± 0.7 |
| OC12CC=CC(=C=N1)CO2 | 133.4 ± 2.1 |

---

| isomer | energy |
|---|---|
| C/C=C(CCC)\N=C\C | 0.0 |
| C=C/C(CCC)=N\CC | 4.3 ± 0.6 |
| CCCC1=CCN1CC | 19.8 ± 0.6 |

---

| isomer | energy |
|---|---|
| C=CCOC(=O)CCC(C)=O | 0.0 |
| C=CCOC(=O)C/C=C(/C)O | 8.8 ± 0.4 |
| C=CCOC1(O)CCC(=O)C1 | 11.7 ± 0.4 |
| C=CCOC(=O)CCC(=C)O | 12.9 ± 0.4 |
| C=CCOC1(O)CC=C(C)O1 | 19.6 ± 0.4 |
| C=CCOC1(O)CCC(=C)O1 | 21.4 ± 0.4 |